Calculated barriers (gas phase, electronic energies; ±0.6 kcal/mol)

CC1(C#CCl)OCO1
  C=O.CC(=O)C#CCl   activation energy 39.5 kcal/mol
  CC(=C=CCl)OC=O   activation energy 53.7 kcal/mol